Isomers by computed energy, kJ/mol (gas phase, electronic energies; best shapes found; from a machine-learned potential, ±1.3 kJ/mol)

| isomer | energy |
|---|---|
| C[C@@H]1CC=CO[C@H]1O | 0 |
| C[C@@H]1C[C@@H]2CO[C@H]1O2 | 13 |
| C[C@@H]1C=CCO[C@H]1O | 19 |
| C[C@H]1CO[C@@H](C=O)C1 | 21 |
| CC1=COCC(O)C1 | 23 |